Isomers, calculated energies in kcal/mol (gas phase, electronic energies; best shapes found)

CC(P)/C=N/N < C/C(P)=C/NN < CC1=CNN[PH3]1
0.0, 7.1 ± 0.4, 30.1 ± 0.4

---

C=NC1(CCl)C=NCC1 < C=CC(C=N)(CCl)N=C < C=N[C@]1(CCl)C=N[C@H]1C
0.0, 17.9 ± 0.6, 20.9 ± 0.6

---

CCC1=C[SiH2]C(O)O1 < C/C=C1/C[SiH2]C(O)O1 < CC=C=C[SiH2]C(O)O
0.0, 5.3 ± 0.6, 24.7 ± 0.6

---

COC(C)C(=O)C(C)=O < C=CC(=O)C(C)(O)OC < C=C(OC)C(=O)C(C)O < CO[C@]1(C)O[C@H](C)C1=O
0.0, 1.5 ± 0.4, 4.6 ± 0.4, 9.3 ± 0.4

---

CC1(C)C(=O)[C@@H]2C[C@H]1C2 < CC1(C)C2=CCC1CO2 < CC1(C)C2=[O+][CH-]C1CC2
0.0, 68.5 ± 0.4, 70.9 ± 2.0

---

C1=CC2COCN(C1)C2 < C1=CC2COCN2CC1 < COCC1C=CC=NC1 < COCN1C=CC=CC1 < C=C/C=C\C=N\COC < C=C/C=C\C=N/COC < COCN1[C@H]2C=CC[C@H]21 < COC[N+]1=CCC=C[CH-]1 < CO/C=[N+]1/[CH-]C=CCC1
0.0, 1.5 ± 0.6, 11.3 ± 0.6, 12.1 ± 0.6, 24.5 ± 0.6, 29.3 ± 0.6, 29.4 ± 0.6, 34.6 ± 0.6, 43.6 ± 0.6